Computed reactions, easiest found (gas phase, electronic energies; relative to separate molecules; from a machine-learned potential, ±0.8 kcal/mol)

reactant: C=CC(S)(S)Br.PC1C=CC1
product: PC1=CC(CCC(S)(S)Br)C1
barrier: 32.2 kcal/mol
reaction energy: -29.4 kcal/mol

reactant: C=CC(S)(S)Br.PC1C=CC1
product: C[C@@H]([C@@H]1C=C[C@@H]1P)C(S)(S)Br
barrier: 39.8 kcal/mol
reaction energy: -24.2 kcal/mol

reactant: C=CC(S)(S)Br.PC1C=CC1
product: C=C[C@@](S)(Br)S[C@@H]1CC[C@@H]1P
barrier: 40.7 kcal/mol
reaction energy: -29.5 kcal/mol

reactant: C=CC(S)(S)Br.PC1C=CC1
product: C=C[C@@](S)(Br)S[C@@H]1CC[C@H]1P
barrier: 45.6 kcal/mol
reaction energy: -31.1 kcal/mol

reactant: C=CC(S)(S)Br.PC1C=CC1
product: C[C@@H]([C@H]1C=C[C@H]1P)C(S)(S)Br
barrier: 47.6 kcal/mol
reaction energy: -24.8 kcal/mol